Calculated relative energies of isomers, kJ/mol (electronic energies, gas phase; best shapes found; ±3 kJ/mol)

| isomer | energy |
|---|---|
| CO[C@@]1(N=O)CO[C@H](O)C1 | 0 |
| CO[C@H]1CO[C@H](ON=O)C1 | 31 |
| COC(CC=O)CON=O | 57 |
| COC(/C=C\ON=O)CO | 100 |

---

| isomer | energy |
|---|---|
| CCC(NN=N)C(=S)CN | 0 |
| CCC1=C(CN)SN(N)N1 | 31 |
| CCc1[nH][nH][nH]sc1CN | 37 |

---

| isomer | energy |
|---|---|
| C[C@@]1(C#N)CSC[C@]1(C)O | 0 |
| C[C@@]12COC(=N)[C@]1(C)CS2 | 43 |
| C[C@@]1(C#N)CS[C@]1(C)CO | 66 |
| C=C(CO)C(C)(C#N)CS | 107 |
| CC(=C=N)CS/C(C)=C\O | 169 |

---

| isomer | energy |
|---|---|
| CN(C)CCC(Br)CCO | 0 |
| CN(C)CCC(CO)CBr | 2 |
| CN(C)CC(Br)CCCO | 2 |

---

| isomer | energy |
|---|---|
| C[C@]1(O)CCC[C@@H]1Br | 0 |
| CCCC(Br)C(C)=O | 16 |
| C=C(O)C(Br)CCC | 59 |
| CCC/C(Br)=C(/C)O | 61 |

---

| isomer | energy |
|---|---|
| C=C[C@H](CC#N)C[C@H]1CCOB1O | 0 |
| C=C[C@H](CC#N)C[C@@H](C=C)B(O)O | 26 |
| C=C=NC/C=C\CC(C=C)B(O)O | 154 |